Loss of ethylene, calculated barrier and reaction energy (gas phase, electronic energies; products apart; closed-shell steps only; machine-learned potential)

(barrier, reaction energy; kcal/mol)
C=C1C(CC)CCON1C | C=C.CC1=CCCON1C | 57.6 ± 0.7 | 24.9 ± 0.7
C=C=C(CC)C(C)(S)N=C | C=C.C=NC(C)(S)C#CC | 59.2 ± 0.7 | 26.4 ± 0.7
C#CC(Br)(CC)C(C)=O | C=C.C=C=C(Br)C(C)=O | 60.0 ± 0.7 | 25.0 ± 0.6
C=N/C=C/C(C)CC | C=C.C=NC/C=C\C | 64.4 ± 0.6 | 32.0 ± 0.6
CCC(=C=N)/C(Cl)=C/ON | C=C.N=C=C=C(Cl)CON | 70.5 ± 0.7 | 43.2 ± 0.7
CCOCC(C)OC | C=C.COC(C)CO | 72.2 ± 0.3 | 16.3 ± 0.3